Addition, calculated (gas phase, no zero-point energy; relative to separate molecules; closed-shell steps only; machine-learned potential, ±3 kJ/mol)

(barrier, reaction energy; kJ/mol)
- C=C(C)c1cccs1.[SiH4] → C/C(C[SiH3])=C1/CC=CS1: 159, -46
- C/C=C/C(F)(F)F.C=P → C=CC(CP)C(F)(F)F: 93, -100
- C=C(C)N(C)C.FB(F)F → C=[N+](C)C(C)(C)[B-](F)(F)F: 316, 4
- C/C=C\CF.O=CO → CCC(CF)OC=O: 160, -72
- C/C=C/C.C=P(C)(C)C → C=CC(C)P(C)(C)(C)C: 132, 32
- C/C=C\S.c1ccoc1 → C[C@H](C=S)[C@@H]1CC=CO1: 134, -35
- Br.C=C/C=C/CC#N → N#CCC/C=C/CBr: 148, -73
- C/C=C/C(C)=O.C=P → C=CC(PC)C(C)=O: 82, -109
- C=C(C)CN.[SiH4] → CC(C)([SiH3])CN: 237, -115
- C=C/C=C/Cl.c1cc[nH]c1 → C=CC[C@H](Cl)[C@@H]1C=CN=C1: 234, -18